[R]CC(=O)F with 2-methoxybutadiene ([4+2] cycloaddition): computed barriers against R (gas phase, no zero-point energy; relative to separate molecules; lowest routes found; machine-learned potential, ±0.8 kcal/mol)

R = methyl: C=CC(=C)OC.CCC(=O)F → CCC1(F)CC=C(OC)CO1

R,barrier relative to R = H / kcal/mol,reaction energy / kcal/mol
acetyl,-4,-16
cyano,-4,-20
H,0,-15
methyl,2,-14
cyclobutyl,3,-12
(R = H: 37 kcal/mol)